Calculated barriers (gas phase, electronic energies; relative to separate molecules; closed-shell steps only; from a machine-learned potential)

reaction, barrier (kJ/mol)
CO/C([O-])=C\C(OC)[N+](=O)[O-]>>CO/C=C/C(=O)OC.O=N[O-]  5 ± 3
CO/C([O-])=C\C(OC)[N+](=O)[O-]>>CO.COC(=O)C=C=[N+]([O-])[O-]  122 ± 3
N#COC(O)=C=O>>N#CO[C]O.[C-]#[O+]  80 ± 2
COC(C)(S)C(=S)SC>>CO[C@]1(C)S[C@]1(S)SC  134 ± 3
COC(C)(S)C(=S)SC>>CO.CSC(=S)C(C)=S  162 ± 3
COC(C)(S)C(=S)SC>>C=O.CS/C(S)=C(\C)S  201 ± 3
COC(C)(S)C(=S)SC>>C=C(S)C(=S)SC.CO  284 ± 3
COC(C)(S)C(=S)SC>>CSC(C)(SS)C(C)=O  357 ± 9
CC1CC/C1=C(\N)S>>CC1CC/C1=C(\[NH3+])[S-]  140 ± 2
CC1CC/C1=C(\N)S>>C[C@H]1CC[C@@H]1C(N)=S  185 ± 2
CC1CC/C1=C(\N)S>>CC1CCC1=C=N.S  253 ± 2
CC1CC/C1=C(\N)S>>C.NC(=S)C1=CCC1  254 ± 2
CC1CC/C1=C(\N)S>>C[C@H]1CC[C@@H]1C(=N)S  262 ± 2
CC1CC/C1=C(\N)S>>C[C@H]1CC[C@H]1C(=N)S  268 ± 2
FC1(Cl)C=N1.O=C1CC=C1F>>O=C1C=C[C@]1(F)[C@H]1N[C@]1(F)Cl  127 ± 3
FC1(Cl)C=N1.O=C1CC=C1F>>O=C1C=C[C@]1(F)N1C[C@@]1(F)Cl  165 ± 4
FC1(Cl)C=N1.O=C1CC=C1F>>FC1=C2C[C@H]1N1[C@@H](O2)[C@]1(F)Cl  194 ± 3
FC1(Cl)C=N1.O=C1CC=C1F>>FC1=CC=C1O[C@H]1N[C@]1(F)Cl  223 ± 3
FC1(Cl)C=N1.O=C1CC=C1F>>OC1=C(F)[C@H](C2=N[C@@]2(F)Cl)C1  295 ± 3
NNC(N)C(=O)OC(O)O>>NNC(N)C(=O)O.O=CO  56 ± 3
NNC(N)C(=O)OC(O)O>>NNC(N)C(=O)OC=O.O  203 ± 3
NNC(N)C(=O)OC(O)O>>NN/C(N)=C(\O)OC(O)O  219 ± 3
NNC(N)C(=O)OC(O)O>>N[N-]C([NH3+])C(=O)OC(O)O  241 ± 3
CC1=C[C@H](F)[C@]2(C)SNN=C12>>CC1=CC(F)C(C)=C1/N=[NH+]/[S-]  221 ± 9
C=C(N)C(=O)/C(Cl)=C\CF>>C=C(N)/C(O)=C(Cl)/C=C/F  165 ± 3
C=C(N)C(=O)/C(Cl)=C\CF>>N=C1CC1(O)/C(Cl)=C\CF  207 ± 3
C=C(N)C(=O)/C(Cl)=C\CF>>CC(=[NH2+])/C([O-])=C(Cl)\C=C\F  222 ± 9
C=C(N)C(=O)/C(Cl)=C\CF>>C=C=N.O=C=C(Cl)CCF  317 ± 3
C=C(/C=N/C)SC>>C=C([S-])C=[N+](C)C  273 ± 2
C=C(/C=N/C)SC>>C=N/C=C(\C)SC  306 ± 2
C=C(/C=N/C)SC>>[CH-]=C(/C=N/C)[SH+]C  319 ± 2
C=C(/C=N/C)SC>>C=[S+][C-](C)/C=N/C  321 ± 9
C=C(/C=N/C)SC>>C=N/C=C(/C)SC  346 ± 2
C[C@]1(Cl)C[C@]12C[C@@H]2O>>C[C@@]1(C=O)C[C@]1(C)Cl  217 ± 9
C[C@]1(Cl)C[C@]12C[C@@H]2O>>C[C@H](O)C1=C[C@]1(C)Cl  374 ± 9
C=C(CNC)/N=C(\N)CCC>>CCCC(=N)/N=C(\C)CNC  140 ± 3
CN(P)/C(=C/O)CS>>C=C(C=O)N(C)P.S  159 ± 2
CN(P)/C(=C/O)CS>>CN(P)C1(CO)CS1  172 ± 2
CN(P)/C(=C/O)CS>>CN(P)C(C=O)CS  214 ± 2